Retro-[4+2] cycloaddition, calculated (gas phase, electronic energies; products apart; closed-shell steps only)

barrier, reaction energy in kcal/mol
C=NC1(O)CON(C)C(C)=N1>>C=N/C(O)=N/C(C)=N/C.C=O  37.2 ± 0.8  -16.6 ± 0.8
C=NC1(O)CON(C)C(C)=N1>>C=N/C(O)=N\C(C)=N\C.C=O  38.2 ± 0.8  -7.7 ± 0.8
CCC1=C=C2C[C@H]2N[C@H]1O>>CCC#CC1=CC1.N=CO  41.8 ± 0.7  9.6 ± 0.7
CC1=C=C(C)C(C)CC1>>C=C.CC#C/C(C)=C\C  47.4 ± 0.5  16.3 ± 0.4
CN(O)C1=C=NCCC1>>C=C.C=NC#CN(C)O  54.9 ± 0.7  34.9 ± 0.6
C=NC1=NCC(=C)OC1F>>C=C=O.C=NC(=CF)N=C  68.0 ± 0.8  36.4 ± 0.7